Loss of hydrogen cyanide, calculated (electronic energies, gas phase; products apart; closed-shell steps only; ±0.6 kcal/mol)

(reaction energy; kcal/mol)
C=C/N=C/ON=C>>C#N.C=CNC=O  -44.9
N=CC1N=CN=N1>>C#N.c1nc[nH]n1  -22.3
C=NC(C)(C)C(=C)NO>>C#N.CC(C)=C(C)NO  2.0
C=NC1(C)C=CC(C)(C)P1C>>C#N.CC1=CCC(C)(C)P1C  -0.6
C=NSC(=O)SSC>>C#N.CSSC(O)=S  1.3
CC/C(=N\CC=N)C(C)(C)F>>C#N.C=NC(CC)C(C)(C)F  11.0
CCC1=C(C)CNOC1C#N>>C#N.CCC1=CONC=C1C  25.4
CCC(C)(C=N)CO>>C#N.CCC(C)CO  12.6